Easiest reactions found, calculated (gas phase, no zero-point energy; products apart; machine-learned potential, ±0.8 kcal/mol)

Reactions of COC(=O)C/C=C/CC=[N+]=[N-]

| product | barrier (kcal/mol) | reaction energy (kcal/mol) |
|---|---|---|
| COC(=O)C[C@@H]1[C@H]2CC=NN21 | 23.5 | -5.7 |
| COC(=O)C[C@@H]1N=N[C@H]2C[C@@H]12 | 23.8 | -8.8 |
| C=C/C=C/CC(=O)OC.N#N | 31.7 | -51.4 |
| COC(=O)C/C=C1/CC=NN1 | 51.9 | -20.2 |